Lowest calculated barriers found (gas phase, electronic energies; closed-shell steps only; ±0.02 eV)

C[C@@H]1[C@@H](S)[C@H]1CSS
- CCC(C=S)CSS: Ea = 2.50 eV, energy change -0.25 eV
- CC(C=S)CCSS: Ea = 2.50 eV, energy change -0.28 eV